Calculated reactions, lowest barriers found (gas phase, electronic energies; products apart; from a machine-learned potential)

**OC1O[C]C=C1[SiH3]**

| product | barrier (kcal/mol) | reaction energy (kcal/mol) | kind |
|---|---|---|---|
| O=C=C/C([SiH3])=C/O | 11.7 ± 0.5 | -35.9 ± 0.5 | ring opening |
| O=C=C/C([SiH3])=C\O | 16.3 ± 0.5 | -38.7 ± 0.5 | ring opening |
| C=C([SiH3])C=O.[C-]#[O+] | 36.4 ± 0.5 | -43.5 ± 0.5 | loss of carbon monoxide |


**C=C/C=C/C(C)CCO**

| product | barrier (kcal/mol) | reaction energy (kcal/mol) | kind |
|---|---|---|---|
| C[C@H](CCO)[C@@H]1C=CC1 | 47.0 ± 0.4 | 12.0 ± 0.4 | ring closure (ring of 4) |
| C=CC[C@H]1OCC[C@H]1C | 57.8 ± 0.4 | -6.6 ± 0.4 |  |
| C=C/C=C/C(C)C=C.O | 71.8 ± 0.4 | 11.8 ± 0.4 | loss of water |
| C=C/C=C/C(=C)C.CO | 88.6 ± 2.0 | 19.3 ± 0.4 | loss of methanol |
| C=C/C=C/C(C)C.C=O | 97.3 ± 0.4 | 17.8 ± 0.4 | loss of formaldehyde |


**C=C(C)NC(F)OCO**

| product | barrier (kcal/mol) | reaction energy (kcal/mol) | kind |
|---|---|---|---|
| C=C(C)/N=C/OCO.F | 44.2 ± 0.6 | 12.3 ± 0.6 | loss of hydrogen fluoride |
| C=C(C)NC(O)F.C=O | 51.5 ± 0.6 | 17.9 ± 0.6 | loss of formaldehyde |
| C=C(C)/N=C\F.OCO | 63.5 ± 0.6 | 20.5 ± 0.6 |  |
| CC(C)=NC(F)OCO | 66.4 ± 0.6 | 0.7 ± 0.6 | [1,3] hydrogen shift |
| C=C(C)/N=C/F.OCO | 66.6 ± 0.6 | 19.4 ± 0.6 |  |